Easiest reactions found, calculated (gas phase, no zero-point energy; reactants and products apart; closed-shell steps only; from a machine-learned potential, ±0.02 eV)

C=CCC1CP1.O=C=C=CCl

| product | barrier (eV) | reaction energy (eV) | kind |
|---|---|---|---|
| O=C1/C(=C\Cl)C[C@H]1C[C@@H]1CP1 | 1.01 | -1.75 | [2+2] cycloaddition |
| O=C=C[C@H](Cl)C/C=C/[C@@H]1CP1 | 1.05 | -1.78 | addition |
| C[C@H](C[C@@H]1CP1)C(=O)C#CCl | 1.31 | -0.97 | addition |
| C=CCC1CP1/C(C=O)=C/Cl | 1.65 | -1.77 | addition |
| Cl[C@H]1C#CO[C@H](C[C@H]2CP2)C1 | 1.85 | +1.02 | [4+2] cycloaddition |

COC(Cl)C(=O)CC1=CC1

| product | barrier (eV) | reaction energy (eV) | kind |
|---|---|---|---|
| COC(Cl)/C(O)=C/C1=CC1 | 3.05 | +0.14 | [1,3] hydrogen shift |
| CO[C@H](Cl)[C@H]1C=C2C[C@H]2O1 | 3.10 | +0.80 |  |

COC(C)O[N+](=O)[O-]

| product | barrier (eV) | reaction energy (eV) | kind |
|---|---|---|---|
| C=COC.O=[N+]([O-])O | 1.55 | +0.88 |  |
| COC(C)=O.O=NO | 1.83 | -1.67 |  |
| CC=O.CO[N+](=O)[O-] | 2.13 | +0.43 | loss of acetaldehyde |

C=C=C(NC)C(C)O

| product | barrier (eV) | reaction energy (eV) | kind |
|---|---|---|---|
| C=C[C@]1(NC)O[C@@H]1C | 1.66 | -0.14 |  |
| CC#CNC.CC=O | 2.14 | +0.78 | loss of acetaldehyde |
| C=C/C(=N/C)C(C)O | 2.31 | -0.57 | [1,3] hydrogen shift |
| C=C=C(C=C)NC.O | 3.09 | +0.55 | loss of water |
| C=C=CNC.CC=O | 3.94 | +0.73 | loss of acetaldehyde |

C=C(C)C(C)(O)/C(C)=N/O

| product | barrier (eV) | reaction energy (eV) | kind |
|---|---|---|---|
| C/C=N\O.C=C(C)C(C)=O | 3.70 | +0.51 |  |
| C=C(C)[C@](C)(O)[C@H](C)N=O | 3.77 | +0.82 | [1,3] hydrogen shift |
| C=CC.CC(=O)/C(C)=N/O | 3.85 | +0.49 | loss of propene |
| C.C=C(C)C(=O)/C(C)=N/O | 4.15 | +0.38 | loss of methane |

CC(N)O[N+](=O)[O-]

| product | barrier (eV) | reaction energy (eV) | kind |
|---|---|---|---|
| CC=N.O=[N+]([O-])O | 0.79 | +0.85 |  |
| C=CN.O=[N+]([O-])O | 1.30 | +0.98 |  |
| CC(N)=O.O=NO | 2.08 | -1.43 |  |
| CC=O.N[N+](=O)[O-] | 2.12 | +0.13 | loss of acetaldehyde |